Lowest calculated barriers found (gas phase, no zero-point energy; products apart; closed-shell steps only)

# CCC(C)(N)OC(C)C
- CC(C)O.CCC(C)=N: barrier 2.19 ± 0.03 eV; reaction energy 0.55 ± 0.03 eV
- C=CC.CCC(C)(N)O: barrier 2.95 ± 0.03 eV; reaction energy 0.72 ± 0.03 eV
- C=C(CC)OC(C)C.N: barrier 3.22 ± 0.03 eV; reaction energy 0.69 ± 0.03 eV
- C.CCC(=N)OC(C)C: barrier 4.05 ± 0.03 eV; reaction energy 0.20 ± 0.03 eV
- CC.CC(=N)OC(C)C: barrier 4.12 ± 0.03 eV; reaction energy 0.28 ± 0.03 eV

# O=C=C(Cl)COc1ccccc1
- C=C(Cl)C(=O)C1C=CC=CC1=O: barrier 1.27 ± 0.04 eV; reaction energy -0.03 ± 0.04 eV

# COCNO
- C=NO.CO: barrier 2.47 ± 0.02 eV; reaction energy 0.32 ± 0.02 eV
- COC=N.O: barrier 2.73 ± 0.02 eV; reaction energy -1.59 ± 0.02 eV
- CONCO: barrier 3.23 ± 0.02 eV; reaction energy -0.13 ± 0.02 eV